Easiest reactions found, calculated (electronic energies, gas phase; reactants and products apart; closed-shell steps only; from a machine-learned potential)

Reactant: C=C=CCC=C.N=C1C=NC1=O
Product: C=C=C/C=C/COC1N=CC1=N
Barrier: 179 ± 4 kJ/mol
Reaction energy: -8 ± 4 kJ/mol


Reactant: CC/C=C(\C)F.O=CC(O)C=O
Product: C=C(F)[C@H](CC)[C@H](O)[C@@H](O)C=O
Barrier: 113 ± 4 kJ/mol
Reaction energy: -63 ± 4 kJ/mol

Reactant: CC/C=C(\C)F.O=CC(O)C=O
Product: C/C=C/[C@](C)(F)[C@@H](O)[C@@H](O)C=O
Barrier: 136 ± 4 kJ/mol
Reaction energy: -83 ± 4 kJ/mol

Reactant: CC/C=C(\C)F.O=CC(O)C=O
Product: CC[C@H](O/C=C(/O)C=O)[C@H](C)F
Barrier: 146 ± 4 kJ/mol
Reaction energy: -61 ± 4 kJ/mol

Reactant: CC/C=C(\C)F.O=CC(O)C=O
Product: C/C=C/[C@](C)(F)OC[C@@H](O)C=O
Barrier: 148 ± 4 kJ/mol
Reaction energy: -67 ± 4 kJ/mol

Reactant: CC/C=C(\C)F.O=CC(O)C=O
Product: C=C(F)[C@H](CC)OC[C@@H](O)C=O
Barrier: 176 ± 4 kJ/mol
Reaction energy: -24 ± 4 kJ/mol


Reactant: C=C(OCBr)C(N)CC
Product: C/C(=C/N)OCBr.C=C
Barrier: 248 ± 3 kJ/mol
Reaction energy: 86 ± 3 kJ/mol

Reactant: C=C(OCBr)C(N)CC
Product: C=C(Br)C(N)CC.C=O
Barrier: 284 ± 3 kJ/mol
Reaction energy: 52 ± 3 kJ/mol

Reactant: C=C(OCBr)C(N)CC
Product: CC[C@H]1N[C@@]1(C)OCBr
Barrier: 310 ± 3 kJ/mol
Reaction energy: 26 ± 3 kJ/mol

Reactant: C=C(OCBr)C(N)CC
Product: C#CC(N)CC.OCBr
Barrier: 335 ± 3 kJ/mol
Reaction energy: 124 ± 3 kJ/mol

Reactant: C=C(OCBr)C(N)CC
Product: C=C(C=N)OCBr.CC
Barrier: 439 ± 3 kJ/mol
Reaction energy: 71 ± 3 kJ/mol


Reactant: N=CC1(O)CC1.S=C=C1NS1
Product: OC1(CNC(=S)C2=NS2)CC1
Barrier: 95 ± 3 kJ/mol
Reaction energy: -192 ± 3 kJ/mol

Reactant: N=CC1(O)CC1.S=C=C1NS1
Product: N=C[C@]1(O)CCC(=S)[C@@]12NS2
Barrier: 98 ± 3 kJ/mol
Reaction energy: -311 ± 3 kJ/mol

Reactant: N=CC1(O)CC1.S=C=C1NS1
Product: N=C(C1(O)CC1)C1(C=S)NS1
Barrier: 162 ± 9 kJ/mol
Reaction energy: -187 ± 3 kJ/mol